[1,3] hydrogen shift, calculated (gas phase, electronic energies; closed-shell steps only; ±3 kJ/mol)

barrier in kJ/mol
COC(C)SOC(=O)S → COC(C)SOC(O)=S: 154
CN(C)C(F)(F)NP → C[NH+](C)C(F)(F)[N-]P: 190
N=C(CC(N)=O)OCC1CCC1 → N=C(O)CC(=N)OCC1CCC1: 199
CC(=O)OCC(=N)OCS(C)=O → [CH2-][S+](O)COC(=N)COC(C)=O: 215
N=C(CB(O)O)OCC1CC1 → N/C(=C/B(O)O)OCC1CC1: 272
CC(=N)OCC(F)(F)F → C=C(N)OCC(F)(F)F: 383